Easiest calculated reactions found for CN(C)CC(=O)Cl, by partner (gas phase, no zero-point energy; reactants and products apart; from a machine-learned potential, ±0.7 kcal/mol)

| partner | products | barrier (kcal/mol) | reaction energy (kcal/mol) |
|---|---|---|---|
| dimethylborane | CB(C)OC(Cl)CN(C)C | 11.1 | -45.5 |
| diazomethane | CN(C)CC1(Cl)CN=NO1 | 13.6 | -3.7 |
| silane | CN(C)CC(Cl)O[SiH3] | 26.6 | -34.8 |
| furan | CN(C)CC(=O)[C@H]1C=C[C@@H](Cl)O1 | 32.2 | -0.1 |
| imidazole | CN(C)CC(=O)n1ccnc1.Cl | 32.5 | -3.4 |
| methyl vinyl ether | COCCO/C(Cl)=C\N(C)C | 48.6 | +8.4 |